Easiest reactions found, calculated (gas phase, electronic energies; reactants and products apart)

# C=N[C@@]1(Cl)[C@@H](C)[C@@]1(C)C=O

| product | barrier (kcal/mol) | reaction energy (kcal/mol) |
|---|---|---|
| C=CC(C)(C=O)/C(Cl)=N/C | 48.6 ± 0.7 | -7.9 ± 0.7 |
| C/N=C(\Cl)C(C)C(C)=C=O | 56.3 ± 0.7 | -11.5 ± 0.7 |

# C[C@@H](S)O[C@H](O)S

| product | barrier (kcal/mol) | reaction energy (kcal/mol) |
|---|---|---|
| CC(S)OC=O.S | 35.8 ± 0.5 | -2.7 ± 0.5 |
| CC(O)S.OC=S | 38.3 ± 0.5 | 7.4 ± 0.5 |
| CC(S)OC=S.O | 42.9 ± 0.5 | 5.0 ± 0.5 |
| CC=S.OC(O)S | 44.4 ± 0.5 | 16.9 ± 0.5 |
| CC(O)S.O=CS | 45.9 ± 0.5 | 6.4 ± 0.5 |

# C=NSN(C)C.CC(N)C(=N)N

| product | barrier (kcal/mol) | reaction energy (kcal/mol) |
|---|---|---|
| CC(N)C(=N)NCNSN(C)C | 39.4 ± 0.8 | -14.3 ± 0.8 |

# C[O+]1[BH2-]C(C)(F)C1

| product | barrier (kcal/mol) | reaction energy (kcal/mol) |
|---|---|---|
| BOC.C=C(C)F | 23.9 ± 0.5 | -18.8 ± 0.5 |

# CNC1=C(C=S)CNC1

| product | barrier (kcal/mol) | reaction energy (kcal/mol) |
|---|---|---|
| C/N=C1\CNC\C1=C\S | 10.5 ± 0.6 | 7.9 ± 0.6 |
| CNC1C=[NH+]C/C1=C/[S-] | 56.3 ± 0.6 | 40.3 ± 0.7 |
| CS/C=C1/CNCC1=N | 69.2 ± 0.6 | 6.4 ± 0.7 |
| C=NC/C(C=S)=C/NC | 78.1 ± 0.6 | 15.2 ± 0.6 |
| CNC12CN1C/C2=C\S | 82.8 ± 0.6 | 45.0 ± 0.6 |
| C=NC1CNC/C1=C/S | 83.2 ± 2.1 | 16.8 ± 0.6 |

# COC(OC)=C(F)C(=O)Cl

| product | barrier (kcal/mol) | reaction energy (kcal/mol) |
|---|---|---|
| COC1(OC)OC(Cl)=C1F | 33.4 ± 0.7 | 29.0 ± 0.7 |

# COC1(C(N)=O)CC1

| product | barrier (kcal/mol) | reaction energy (kcal/mol) |
|---|---|---|
| COC1(C(=N)O)CC1 | 47.1 ± 0.6 | 13.0 ± 0.6 |
| C=O.NC(O)=C1CC1 | 81.3 ± 0.6 | 47.6 ± 0.6 |
| CO.NC(=O)C1=CC1 | 84.5 ± 0.6 | 46.4 ± 0.6 |
| COC1CC1.N=C=O | 104.9 ± 0.6 | 21.8 ± 0.6 |

# C=C/C(=C\O)PCO

| product | barrier (kcal/mol) | reaction energy (kcal/mol) |
|---|---|---|
| C/C=C(\C=O)PCO | 25.5 ± 0.6 | -5.3 ± 0.6 |
| C=C/C(P)=C\O.C=O | 55.9 ± 0.6 | 20.2 ± 0.6 |
| C=C/C(=C\O)P=C.O | 56.6 ± 0.6 | 7.3 ± 0.6 |
| C/C=C1/PCOC1O | 68.3 ± 0.7 | -12.9 ± 0.6 |